[1,5] shift of a group, calculated (gas phase, electronic energies; closed-shell steps only)

(barrier, reaction energy; kcal/mol)
- C/N=C/C=C1/CN1 → C=C1C=CN(C)N1: 34.6 ± 2.1, -15.7 ± 0.5
- CCC1C=C(C)C=N1 → CCC1C=NC=C1C: 43.0 ± 0.6, +3.3 ± 0.6
- C=N/C(C)=C(/C)COC → C=C(C)/C(C)=N\COC: 44.1 ± 0.6, -3.8 ± 0.6
- CCC1C=C(C)C=N1 → CCn1ccc(C)c1: 50.5 ± 0.6, -8.4 ± 0.6
- CC1=C(O)CC(N)C=C1 → CC1=CC=CCC1(N)O: 54.6 ± 0.6, -4.8 ± 0.6
- O=C/N=C\C1CN1 → C1=CN=CONC1: 54.9 ± 2.2, +21.1 ± 0.5
- C=C/C(O)=C\C(O)CO → OC/C=C/C(O)=C\CO: 57.2 ± 0.4, +1.3 ± 0.4
- C=C/C=C\C(F)N=C → C=N/C=C\C=C/CF: 57.5 ± 0.6, +0.8 ± 0.6
- C=CC1=C(C)OCO1 → CC(=O)C1=CCCO1: 59.4 ± 2.0, -15.8 ± 0.3
- CC1=NN=CNC1N → CC1=CNC(N)N=N1: 67.4 ± 2.1, +7.8 ± 0.6